Calculated reactions (electronic energies, gas phase; products apart; from a machine-learned potential)

OCN1[NH:1][O:2]1>>OC[N+](=[NH:1])[O-:2]
broken N1-O2
Ea = 1.17 ± 0.09 eV, reaction energy -2.11 ± 0.02 eV

OC[N:1]1N[O:2]1>>OC/[N:1]=[NH+]/[O-:2]
broken N1-O2
Ea = 1.21 ± 0.09 eV, reaction energy -1.74 ± 0.02 eV

OC[N:1]1N[O:2]1>>OC/[N:1]=[NH+]\[O-:2]
broken N1-O2
Ea = 1.24 ± 0.09 eV, reaction energy -2.00 ± 0.02 eV

N1O[N:3]1[CH2:2][OH:1]>>N1O[NH:3]1.[O:1]=[CH2:2]
broken O1-H4, C2-N3; formed N3-H4
Ea = 2.33 ± 0.02 eV, reaction energy 0.91 ± 0.02 eV

C([OH:1])[N:2]1[NH:3][O:4]1>>C1[O:1][N:2]1[NH2+:3][O-:4]
broken O1-H5, N2-O4; formed O1-N2, N3-H5
Ea = 2.35 ± 0.02 eV, reaction energy 1.05 ± 0.02 eV

OC[N:1]1O[NH:2]1>>OC[NH+:1]1O[N-:2]1
broken N2-H3; formed N1-H3
Ea = 2.57 ± 0.02 eV, reaction energy 1.40 ± 0.02 eV